Calculated relative energies of isomers, kcal/mol (gas phase, electronic energies; best shapes found; from a machine-learned potential, ±0.6 kcal/mol)

| isomer | energy |
|---|---|
| C[C@H]1[C@H](F)CO[C@H]1Br | 0.0 |
| C[C@H](C=O)[C@@H](Br)CF | 4.1 |
| C=CO[C@@H](Br)[C@@H](C)F | 17.1 |
| C[C@@H]1[C@H](Br)O[C@H]1CF | 18.2 |